Easiest reactions found, calculated (gas phase, no zero-point energy; reactants and products apart; closed-shell steps only)

From CCCCC(=C=O)C[SiH3]
→ C[C@@H]1CC[C@]1(C=O)C[SiH3]: activation energy 53.5 ± 0.7 kcal/mol   ΔE +0.5 ± 0.6 kcal/mol
→ O=C1CCCCC1C[SiH3]: activation energy 60.4 ± 0.6 kcal/mol   ΔE -26.5 ± 0.6 kcal/mol
→ CCC/C=C\C[SiH3].[C-]#[O+]: activation energy 84.9 ± 0.7 kcal/mol   ΔE -1.5 ± 0.6 kcal/mol  (loss of carbon monoxide)
→ C=CCC.O=C=CC[SiH3]: activation energy 91.0 ± 2.1 kcal/mol   ΔE +23.9 ± 0.6 kcal/mol

* * *

From CC1(C)[C@](N)(C=O)[C@]1(S)Cl
→ CC1(C)C(=[NH2+])[C@@H](O)[C@]1([S-])Cl: activation energy 23.9 ± 0.7 kcal/mol   ΔE +14.1 ± 0.7 kcal/mol
→ CC(C)=C(S)C(N)(Cl)C=O: activation energy 30.0 ± 0.8 kcal/mol   ΔE -10.7 ± 0.7 kcal/mol
→ CC1(C)[C@@H](N)C(=O)[C@]1(S)Cl: activation energy 34.4 ± 0.7 kcal/mol   ΔE -9.6 ± 0.7 kcal/mol
→ C=C(C)C(S)(Cl)/C(N)=C\O: activation energy 36.7 ± 0.7 kcal/mol   ΔE +3.4 ± 0.7 kcal/mol
→ CC(C)(C(N)=C=O)C(S)Cl: activation energy 44.7 ± 0.8 kcal/mol   ΔE -0.7 ± 0.7 kcal/mol
→ CC1(C)C(=S)C1(N)C=O.Cl: activation energy 49.0 ± 0.7 kcal/mol   ΔE +20.7 ± 0.7 kcal/mol  (loss of hydrogen chloride)

* * *

From C=C([O-])c1ccc(C)cc1
→ CC(=O)c1[c-]cc(C)cc1: activation energy 43.7 ± 0.4 kcal/mol   ΔE +24.2 ± 0.4 kcal/mol  ([1,4] hydrogen shift)
→ CC1=CC2CC([O-])=C2C=C1: activation energy 47.7 ± 0.5 kcal/mol   ΔE +29.1 ± 0.5 kcal/mol  (ring closure (ring of 4))
→ [CH-]=C(O)c1ccc(C)cc1: activation energy 58.9 ± 0.4 kcal/mol   ΔE +38.3 ± 0.4 kcal/mol  ([1,3] hydrogen shift)
→ CC12C=CC(=C([O-])C1)C=C2: activation energy 87.3 ± 0.5 kcal/mol   ΔE +61.9 ± 0.5 kcal/mol  (ring closure (ring of 6))
→ Cc1ccc(/C=C\[O-])cc1: activation energy 103.7 ± 0.4 kcal/mol   ΔE -7.1 ± 0.4 kcal/mol

* * *

From C=CCC(C)CCS
→ C=CC.C=CCCS: activation energy 59.9 ± 0.6 kcal/mol   ΔE +23.6 ± 0.6 kcal/mol  (loss of propene)
→ C/C=C/CS.C=CC: activation energy 59.9 ± 0.6 kcal/mol   ΔE +21.3 ± 0.6 kcal/mol  (loss of propene)
→ C/C=C\CS.C=CC: activation energy 60.2 ± 0.6 kcal/mol   ΔE +22.6 ± 0.6 kcal/mol  (loss of propene)
→ CC1CCCSCC1: activation energy 65.7 ± 2.1 kcal/mol   ΔE -16.7 ± 0.6 kcal/mol
→ C[C@@H]1CC[C@H](CS)C1: activation energy 76.0 ± 0.6 kcal/mol   ΔE -16.9 ± 0.6 kcal/mol
→ C=CCC(C)C.C=S: activation energy 90.5 ± 0.6 kcal/mol   ΔE +25.9 ± 0.6 kcal/mol
→ C[C@H]1C[C@@H](CCS)C1: activation energy 98.6 ± 0.6 kcal/mol   ΔE +1.7 ± 0.6 kcal/mol
→ SCCC1CCCC1: activation energy 104.2 ± 0.6 kcal/mol   ΔE -15.2 ± 0.6 kcal/mol
→ C[C@@H]1CCC[C@H]1CS: activation energy 105.3 ± 0.6 kcal/mol   ΔE -17.0 ± 0.6 kcal/mol

* * *

From Cc1ccc(CC(N)=S)cc1
→ CC1=CCC2(C=C1)CC(=N)S2: activation energy 68.7 ± 2.2 kcal/mol   ΔE +36.5 ± 0.8 kcal/mol
→ Cc1ccc(/C=C(\[NH3+])[S-])cc1: activation energy 79.3 ± 0.8 kcal/mol   ΔE +34.7 ± 0.8 kcal/mol  ([1,3] hydrogen shift)
→ CC1=C[C@@H]2NC(=S)C[C@H]2C=C1: activation energy 83.3 ± 2.2 kcal/mol   ΔE +26.2 ± 0.8 kcal/mol
→ NC(=S)CC1=C[C@@H]2C[C@@H]2C=C1: activation energy 87.6 ± 2.2 kcal/mol   ΔE +37.0 ± 0.8 kcal/mol
→ Cc1ccc(C)cc1.N=C=S: activation energy 90.8 ± 0.8 kcal/mol   ΔE +17.1 ± 0.8 kcal/mol
→ CC1=CC=C2CC(=N)SC2C1: activation energy 95.8 ± 0.9 kcal/mol   ΔE +23.8 ± 0.8 kcal/mol

* * *

From C[C@@]12OC[C@@H]1S2
→ CC(=O)C1CS1: activation energy 35.8 ± 0.4 kcal/mol   ΔE -27.1 ± 0.4 kcal/mol
→ CC1OCC1=S: activation energy 39.3 ± 0.4 kcal/mol   ΔE -3.0 ± 0.4 kcal/mol
→ C=C1OCC1S: activation energy 39.3 ± 0.4 kcal/mol   ΔE -1.4 ± 0.4 kcal/mol
→ C=CSC(C)=O: activation energy 39.5 ± 0.5 kcal/mol   ΔE -29.5 ± 0.4 kcal/mol
→ CC1=C(S)CO1: activation energy 40.7 ± 0.4 kcal/mol   ΔE -0.7 ± 0.4 kcal/mol
→ C[C-]1C2CO[S+]12: activation energy 53.8 ± 0.6 kcal/mol   ΔE +39.5 ± 0.5 kcal/mol  ([1,2] shift of a group)
→ CC1(C=S)CO1: activation energy 54.2 ± 0.4 kcal/mol   ΔE -0.9 ± 0.4 kcal/mol
→ CC(=S)CC=O: activation energy 56.8 ± 0.4 kcal/mol   ΔE -22.3 ± 0.4 kcal/mol

* * *

From C=C1CC[C@@H]2O[C@H]12
→ C=C1CC=CC1O: activation energy 65.0 ± 0.3 kcal/mol   ΔE -8.8 ± 0.3 kcal/mol
→ C=C1CCCC1=O: activation energy 67.8 ± 2.0 kcal/mol   ΔE -25.0 ± 0.3 kcal/mol
→ CC1=COC=CC1: activation energy 79.9 ± 0.3 kcal/mol   ΔE -11.7 ± 0.3 kcal/mol

* * *

From CC(C=N)C=O.CC1C(Cl)=C1Cl
→ C/C(C=O)=C/N[C@@]1(Cl)[C@H](C)[C@@H]1Cl: activation energy 22.1 ± 0.8 kcal/mol   ΔE -56.4 ± 0.8 kcal/mol  (addition)
→ CC1=C(Cl)[C@@]1(Cl)[C@@H](O)[C@H](C)C=N: activation energy 27.0 ± 0.8 kcal/mol   ΔE -28.3 ± 0.8 kcal/mol  (addition)